Calculated barriers (gas phase, electronic energies; closed-shell steps only; ±0.6 kcal/mol)

From C=C(NC)C(NC)ON
* CN[C@]1(C)[C@@H](ON)N1C, Ea = 61 kcal/mol
* C=C(/C=N/C)NC.NO, Ea = 69 kcal/mol

---

From C=C(C)/C(F)=C(\S)OC
* COC(=S)C(F)=C(C)C, Ea = 18 kcal/mol  ([1,5] hydrogen shift)
* C=C(C)C(F)=C=S.CO, Ea = 34 kcal/mol  (loss of methanol)
* C.C=C=C(F)C(=S)OC, Ea = 75 kcal/mol  (loss of methane)